Easiest reactions found, calculated (electronic energies, gas phase; reactants and products apart; closed-shell steps only)

product, barrier, reaction energy (kJ/mol)

CCCBC1(F)CC=C1C
C=C/C(C)=C(/F)BCCC	43 ± 3	-57 ± 3
CCCB1C(C)=CCC1F	73 ± 3	-135 ± 3
C=C.CBC1(F)CC=C1C	416 ± 3	99 ± 3
CON(C)[C@H](C)[C@@H](Br)CS
C=N[C@H](C)[C@@H](Br)CS.CO	241 ± 3	-66 ± 3
C/N=C(\C)C(Br)CS.CO	247 ± 3	-83 ± 3
C=C/C=N\C(F)(F)F
FC/C=C\N=C(F)F	225 ± 2	46 ± 2
FC(F)(F)N1C=CC1	236 ± 3	66 ± 2
C=CC(F)N=C(F)F	278 ± 2	47 ± 2
C=C=CN=C(F)F.F	310 ± 2	153 ± 2
C=NN(C)SN.CNC(C)N=S
C=NN(C)SN.CN/C(C)=[NH+]\[S-]	93 ± 9	-78 ± 9